Computed reactions, easiest found (electronic energies, gas phase; relative to separate molecules; products apart, ions in contact; closed-shell steps only)

C=C(S)COC.CC1CP1O
→ COCC(=[SH+])CC(C)C[P-]O: reaction energy 17.1 ± 2.1 kcal/mol; barrier 53.4 ± 2.1 kcal/mol
→ COC[C@@H](S)CC[C@H]1CP1O: reaction energy -20.6 ± 0.8 kcal/mol; barrier 89.8 ± 0.8 kcal/mol  (addition)


BC(=C)CC=C.BCC(=C)N=C
→ BCC1=NCC(B)(CC=C)CC1: reaction energy -41.3 ± 0.9 kcal/mol; barrier 10.7 ± 0.8 kcal/mol  ([4+2] cycloaddition)
→ BCC1=NCC(CC(B)=C)CC1: reaction energy -48.8 ± 0.8 kcal/mol; barrier 21.7 ± 0.8 kcal/mol  ([4+2] cycloaddition)


CC(C)OC(C)(CO)CF
→ C=CC.CC(O)(CO)CF: reaction energy 14.8 ± 0.7 kcal/mol; barrier 67.0 ± 0.7 kcal/mol  (loss of propene)
→ CCC(F)(CO)OC(C)C: reaction energy -9.3 ± 0.7 kcal/mol; barrier 73.2 ± 0.7 kcal/mol
→ C/C(=C\F)CO.CC(C)O: reaction energy 16.4 ± 0.7 kcal/mol; barrier 73.6 ± 0.7 kcal/mol
→ C=O.CC(C)OC(C)CF: reaction energy 20.9 ± 0.7 kcal/mol; barrier 98.4 ± 0.7 kcal/mol  (loss of formaldehyde)


BC(C)=C=C=C.C=C(Br)N=C=N
→ C=C=C=C(C)BC/C(Br)=N\C=N: reaction energy -33.1 ± 0.8 kcal/mol; barrier 7.3 ± 0.8 kcal/mol  (addition)


CC(N)(N)S
→ CC(=N)N.S: reaction energy 6.6 ± 0.3 kcal/mol; barrier 26.3 ± 0.3 kcal/mol  (loss of hydrogen sulfide)
→ CC(N)([NH3+])[S-]: reaction energy 18.5 ± 0.3 kcal/mol; barrier 30.8 ± 0.3 kcal/mol  ([1,3] hydrogen shift)
→ CC(N)=S.N: reaction energy 0.2 ± 0.3 kcal/mol; barrier 33.0 ± 0.4 kcal/mol  (loss of ammonia)
→ NC(N)CS: reaction energy 3.1 ± 0.3 kcal/mol; barrier 72.8 ± 0.4 kcal/mol
→ C.NC(N)=S: reaction energy -5.4 ± 0.3 kcal/mol; barrier 75.0 ± 0.4 kcal/mol  (loss of methane)


C=C1CC(Cl)N=N1
→ C=C1C=CN=N1.Cl: reaction energy 11.4 ± 0.5 kcal/mol; barrier 55.2 ± 0.7 kcal/mol  (loss of hydrogen chloride)
→ ClCC1=NN=CC1: reaction energy -8.1 ± 0.5 kcal/mol; barrier 55.5 ± 0.5 kcal/mol  ([1,5] shift of a group)
→ CC1=NN=C(Cl)C1: reaction energy -11.4 ± 0.5 kcal/mol; barrier 71.7 ± 0.5 kcal/mol  ([1,5] hydrogen shift)
→ C=C1N=NCC1Cl: reaction energy 0.5 ± 0.5 kcal/mol; barrier 77.0 ± 0.7 kcal/mol
→ C=C=N/N=C(\C)Cl: reaction energy 19.9 ± 0.5 kcal/mol; barrier 102.9 ± 0.5 kcal/mol


C=C(SN(C)C)C([SiH3])[SiH3]
→ C=NC.CC(=S)C([SiH3])[SiH3]: reaction energy 4.1 ± 0.6 kcal/mol; barrier 41.0 ± 0.6 kcal/mol
→ CN(C)S/C(=C/[SiH3])C[SiH3]: reaction energy -0.8 ± 0.6 kcal/mol; barrier 51.7 ± 0.6 kcal/mol  ([1,3] shift of a group)
→ C=C(S)C([SiH3])[SiH2]N(C)C: reaction energy -29.3 ± 0.6 kcal/mol; barrier 64.0 ± 2.1 kcal/mol
→ C=C(C=[SiH2])SN(C)C.[SiH4]: reaction energy 48.3 ± 0.6 kcal/mol; barrier 65.2 ± 0.7 kcal/mol


CC#COC1=CC(C)ONS1
→ CC#COC(=S)/C=C/C.N=O: reaction energy 18.5 ± 2.1 kcal/mol; barrier 24.8 ± 0.8 kcal/mol  (retro-[4+2] cycloaddition)
→ CC#CO/C(=C/C(C)=O)SN: reaction energy -39.5 ± 0.8 kcal/mol; barrier 43.3 ± 2.1 kcal/mol
→ CC#C[C@@H]1C(=O)SNO[C@H]1C: reaction energy -34.8 ± 0.8 kcal/mol; barrier 60.3 ± 0.8 kcal/mol  ([1,3] shift of a group)
→ CC#CO[C-](/C=C\OC)[S+]=N: reaction energy 4.4 ± 0.8 kcal/mol; barrier 65.8 ± 0.8 kcal/mol


C#CCC1C=C1.O=C=C(O)C=O
→ C=C(CC1C=C1)C(=O)C(=O)C=O: reaction energy -46.2 ± 0.5 kcal/mol; barrier 24.8 ± 0.5 kcal/mol  (addition)


CCC1(NC)CC(=O)N(C)N1
→ CCC1=NN(C)C(=O)C1.CN: reaction energy 5.3 ± 0.8 kcal/mol; barrier 52.0 ± 0.8 kcal/mol  (loss of methylamine)
→ CC/C(CC(=O)N(C)N)=N/C: reaction energy 11.5 ± 0.8 kcal/mol; barrier 60.0 ± 0.8 kcal/mol
→ C=C(O)N(C)N/C(=C\C)NC: reaction energy 37.9 ± 0.8 kcal/mol; barrier 69.4 ± 0.8 kcal/mol
→ CCC1(NC)C=C(O)N(C)N1: reaction energy 25.4 ± 0.8 kcal/mol; barrier 76.3 ± 0.8 kcal/mol  ([1,3] hydrogen shift)
→ CC/C(=N/C)NN(C)C(C)=O: reaction energy 6.6 ± 0.8 kcal/mol; barrier 77.9 ± 0.8 kcal/mol
→ CCC1(NNC)CC(=O)N1C: reaction energy 15.2 ± 0.8 kcal/mol; barrier 88.1 ± 0.8 kcal/mol


C=CN(C)CS.NC(=S)C=O
→ C/C=[N+](\C)CS.N=C([S-])C=O: reaction energy 16.6 ± 0.8 kcal/mol; barrier 25.9 ± 0.8 kcal/mol  (hydrogen transfer between molecules)
→ C=CN(C)CSC(O)C(N)=S: reaction energy -11.3 ± 0.8 kcal/mol; barrier 34.8 ± 0.8 kcal/mol  (addition)


C=COC(O)C#CC
→ CC(=C=CO)CC=O: reaction energy -13.9 ± 0.3 kcal/mol; barrier 30.1 ± 0.3 kcal/mol  ([3,3] sigmatropic shift)
→ C=CO.CC#CC=O: reaction energy 9.0 ± 0.3 kcal/mol; barrier 45.6 ± 0.3 kcal/mol
→ C=C=O.CC=C=CO: reaction energy 9.2 ± 0.3 kcal/mol; barrier 49.2 ± 0.3 kcal/mol  (loss of ketene)